Easiest reactions found, calculated (gas phase, electronic energies; products apart; closed-shell steps only; from a machine-learned potential)

{"reactant": "CS(=O)c1cccc(C=O)c1", "reactions_kcal_mol": [{"product": "[CH2-][S+](O)c1cccc(C=O)c1", "barrier": 51.7, "reaction_energy": 29.4, "error": 0.8, "type": "[1,3] hydrogen shift"}, {"product": "[CH2-][S+]1OC2C1=CC=CC2C=O", "barrier": 117.0, "reaction_energy": 67.9, "error": 0.8}]}

---

{"reactant": "CP(C)c1cccc(S(C)=O)c1", "reactions_kcal_mol": [{"product": "[CH2-][S+](O)c1cccc(P(C)C)c1", "barrier": 51.0, "reaction_energy": 30.1, "error": 0.8, "type": "[1,3] hydrogen shift"}]}

---

{"reactant": "C=CCc1cccc(Oc2ccccc2)c1", "reactions_kcal_mol": [{"product": "C=CC[C@@H]1C=C[C@@H]2C(=C1)Oc1ccccc12", "barrier": 96.3, "reaction_energy": 16.8, "error": 0.8}]}

---

{"reactant": "N#Cc1cccc(C2CO2)c1", "reactions_kcal_mol": [{"product": "N#Cc1cccc(CC=O)c1", "barrier": 54.1, "reaction_energy": -20.7, "error": 2.2}, {"product": "CC(=O)c1cccc(C#N)c1", "barrier": 64.6, "reaction_energy": -29.1, "error": 2.2}, {"product": "N#CC1=CC2=COCC1C=C2", "barrier": 100.8, "reaction_energy": 60.9, "error": 2.2, "type": "[1,5] shift of a group"}]}

---

{"reactant": "CCc1cccc(C(=O)O)c1", "reactions_kcal_mol": [{"product": "CCc1ccccc1.O=C=O", "barrier": 74.1, "reaction_energy": -1.9, "error": 0.5, "type": "loss of carbon dioxide"}]}

---

{"reactant": "FC(F)c1cccc(C2CC2)c1", "reactions_kcal_mol": [{"product": "C=CCc1cccc(C(F)F)c1", "barrier": 63.5, "reaction_energy": -4.6, "error": 2.2}, {"product": "FC(F)C1=C[C@]2(C=CC1)[C@@H]1C[C@@H]12", "barrier": 96.1, "reaction_energy": 50.2, "error": 0.8}]}

---

{"reactant": "CC(C)c1cccc(C(=O)O)c1", "reactions_kcal_mol": [{"product": "CC(C)C1=CC=CC2(C1)OC2=O", "barrier": 71.6, "reaction_energy": 57.8, "error": 0.5}, {"product": "CC(C)c1ccccc1.O=C=O", "barrier": 74.0, "reaction_energy": -1.8, "error": 0.5, "type": "loss of carbon dioxide"}]}

---

{"reactant": "C#Cc1cccc(N)c1", "reactions_kcal_mol": [{"product": "C#CC1=CC=CC(=N)C1", "barrier": 80.4, "reaction_energy": 26.5, "error": 0.6, "type": "hydrogen shift"}]}